Calculated reactions (gas phase, electronic energies; relative to separate molecules; ±2 kJ/mol)

C[O:2][SiH2:1]Cl.[O+](=[CH2:3])[O-:4]>>C[O:2][CH2:3]O[O:4][SiH2:1]Cl
broken Si1-O2; formed Si1-O4, O2-C3
Ea = -16 kJ/mol

CO[SiH2:1]Cl.[O+](=[CH2:2])[O-:3]>>CO[SiH:1](Cl)[CH2:2]O[OH:3]
broken Si1-H4; formed Si1-C2, H4-O3
Ea = 50 kJ/mol

Cl[SiH2]O[CH3:1].[O+](=[CH2:2])[O-:3]>>Cl[SiH2]O[CH2:1][CH2:2]O[OH:3]
broken C1-H4; formed C1-C2, H4-O3
Ea = 105 kJ/mol